Calculated relative energies of isomers, kcal/mol (gas phase, electronic energies; best shapes found; ±0.6 kcal/mol)

isomer,energy
CC1CCNP1C,0
C/C=C\CNPC,23
CCC1CN1PC,33

---

isomer,energy
C/C=C(C)\C=C\S,0
C/C=C(/C)C1CS1,1
C=C/C(C)=C/CS,2
C=C[C@H](C)[C@H]1CS1,4
CC1=CCC1CS,11

---

isomer,energy
COC(=O)NC(=S)NS,0
COC(=O)/N=C(/S)NS,13
COC(=O)N/C(S)=N\S,13
CO/C(O)=N\C(=S)NS,25
CO/C([O-])=N/C(=S)[NH2+]S,36

---

isomer,energy
CPC1SC(C)=C1C,0
C=C=C(C)C(C)PS,7
C=C=C(C)C(S)PC,20

---

isomer,energy
O=C=C1S[C@H]2C[C@@]2(Br)C1=O,0
O=C1OC2=C1S[C@H]1C[C@@]21Br,29
O=CC(=S)C(=O)C1(Br)C=C1,43

---

isomer,energy
C[C@H]1CN=C[C@@H](N)C1,0
C=C[C@H]1CNC[C@@H]1N,13
C=N[C@@H]1[C@@H](C)C[C@H]1N,22
C=CCC(N)CN=C,24